Calculated reactions, lowest barriers found (electronic energies, gas phase; reactants and products apart)

N#COC(F)(F)F.O=P(O)(O)O
1. N=C(OC(F)(F)F)OP(=O)(O)O; ΔE -24.6 ± 0.8 kcal/mol   barrier 9.8 ± 0.8 kcal/mol
2. N#COC(F)(F)OP(O)(O)(O)F; ΔE -10.0 ± 0.8 kcal/mol   barrier 77.4 ± 0.8 kcal/mol


N#Cc1ccco1.c1ccncc1
1. N#CC1=C[C@H]2[C@@H](O1)[C@H]1C=C[C@@H]2N=C1; ΔE 9.5 ± 0.9 kcal/mol   barrier 36.8 ± 0.9 kcal/mol
2. N#CC1=C[C@H]2[C@@H](O1)[C@@H]1C=C[C@H]2N=C1; ΔE 9.5 ± 0.9 kcal/mol   barrier 37.7 ± 0.9 kcal/mol
3. N#CC1=C[C@H]2[C@@H]3C=C[C@@H](N=C3)[C@H]2O1; ΔE 10.6 ± 0.9 kcal/mol   barrier 38.1 ± 0.9 kcal/mol
4. C1=C[C@H]2N=C[C@@H]1N=C2c1ccco1; ΔE 12.4 ± 0.9 kcal/mol   barrier 39.0 ± 0.9 kcal/mol
5. N#C[C@]12OC=C[C@H]1[C@H]1C=C[C@@H]2N=C1; ΔE 12.2 ± 0.9 kcal/mol   barrier 39.0 ± 0.9 kcal/mol
6. C1=CN2C=CC1N=C2c1ccco1; ΔE 32.6 ± 0.9 kcal/mol   barrier 55.3 ± 0.9 kcal/mol
7. N#CC1(c2ccncc2)C=CCO1; ΔE -1.9 ± 0.9 kcal/mol   barrier 59.4 ± 0.9 kcal/mol
8. C1=N[C@H]2C=CC=N[C@H]2[C@H]2C=COC=12; ΔE 69.7 ± 0.9 kcal/mol   barrier 74.7 ± 0.9 kcal/mol


C#N.c1ccncc1
1. C1=C[C@@H]2N=C[C@H]1C=N2; ΔE 16.3 ± 0.6 kcal/mol   barrier 40.3 ± 0.6 kcal/mol
2. C1=C[C@H]2C=N[C@@H]1C=N2; ΔE 16.6 ± 0.6 kcal/mol   barrier 41.0 ± 0.6 kcal/mol
3. N#CC1C=CCN=C1; ΔE 7.6 ± 0.6 kcal/mol   barrier 52.7 ± 0.6 kcal/mol
4. C1=CN2C=CC1N=C2; ΔE 36.9 ± 0.6 kcal/mol   barrier 55.5 ± 0.6 kcal/mol
5. N#CC1C=CNC=C1; ΔE 2.1 ± 0.6 kcal/mol   barrier 64.0 ± 0.6 kcal/mol
6. C1=C[C@H]2N=C[C@H]2C=N1; ΔE 34.0 ± 0.6 kcal/mol   barrier 86.8 ± 2.1 kcal/mol


N#CF.c1ccncc1
1. FC1=N[C@H]2C=C[C@@H]1C=N2; ΔE -4.8 ± 0.7 kcal/mol   barrier 33.1 ± 0.7 kcal/mol
2. FC1=N[C@H]2C=C[C@@H]1N=C2; ΔE -4.4 ± 0.7 kcal/mol   barrier 34.4 ± 0.7 kcal/mol
3. FC1=NC2C=CN1C=C2; ΔE 15.6 ± 0.7 kcal/mol   barrier 48.1 ± 0.6 kcal/mol
4. N#C[C@H]1C=CC=N[C@H]1F; ΔE -12.1 ± 0.6 kcal/mol   barrier 56.1 ± 0.8 kcal/mol
5. N#C[C@H]1N=CC=C[C@H]1F; ΔE -7.7 ± 0.6 kcal/mol   barrier 61.6 ± 0.8 kcal/mol


CC(=O)OC#N.c1ccncc1
1. CC(=O)OC1=N[C@H]2C=C[C@@H]1N=C2; ΔE 2.2 ± 0.8 kcal/mol   barrier 37.9 ± 0.9 kcal/mol
2. C[C@]1(OC#N)O[C@H]2C=C[C@@H]1N=C2; ΔE 24.8 ± 0.9 kcal/mol   barrier 43.1 ± 0.9 kcal/mol
3. CC(=O)OC1=NC2C=CN1C=C2; ΔE 22.6 ± 0.9 kcal/mol   barrier 50.3 ± 0.9 kcal/mol
4. CC(=O)[C@H]1C=CC=N[C@H]1N=C=O; ΔE -6.6 ± 0.8 kcal/mol   barrier 50.6 ± 0.9 kcal/mol
5. C=C(OC#N)OC1C=CC=NC1; ΔE 42.8 ± 0.8 kcal/mol   barrier 63.0 ± 0.9 kcal/mol


N#CN.c1ccncc1
1. N=C=N.c1ccncc1; ΔE 3.5 ± 0.6 kcal/mol   barrier 21.2 ± 0.6 kcal/mol
2. NC1=N[C@H]2C=C[C@@H]1N=C2; ΔE 7.5 ± 0.7 kcal/mol   barrier 38.6 ± 0.6 kcal/mol
3. NC1=NC2C=CN1C=C2; ΔE 26.3 ± 0.7 kcal/mol   barrier 49.4 ± 0.6 kcal/mol
4. N=C=NC1C=CN=CC1; ΔE 19.4 ± 0.7 kcal/mol   barrier 51.2 ± 0.7 kcal/mol
5. N=C=NC1C=CC=NC1; ΔE 18.6 ± 0.7 kcal/mol   barrier 53.9 ± 0.6 kcal/mol
6. N=C=NC1C=CCN=C1; ΔE 20.9 ± 0.7 kcal/mol   barrier 66.9 ± 0.8 kcal/mol